Computed reactions and their energies (electronic energies, gas phase; products apart; from a machine-learned potential, ±0.03 eV)

reactant: CN(C)[C@@:1]1(C#[N:2])C(=N)[C@:3]1(F)[SH:4]
product: CN(C)[C:1](=C=[NH:2])C(=N)[C:3](F)=[S:4]
bonds: broken C1–C3, S4–H5; formed N2–H5
reaction energy: -0.40 eV

reactant: CN(C)[C@@]1(C#N)C(=N)[C@:1]1([F:2])[SH:3]
product: CN(C)C1(C#N)C(=N)[C:1]1=[S:3].[FH:2]
bonds: broken C1–F2, S3–H4; formed F2–H4
reaction energy: 0.62 eV